Addition, calculated barrier and reaction energy (gas phase, electronic energies; relative to separate molecules; closed-shell steps only)

barrier, reaction energy in kcal/mol
N#CCC(=O)Cl.Oc1ccccc1 | N=C(CC(=O)Cl)C1C=CC=CC1=O | 30.1 ± 0.9 | 8.5 ± 0.9
C=CO.CC(=O)NCC(=O)Cl | CC(=O)N(CCO)CC(=O)Cl | 73.8 ± 0.8 | -15.4 ± 0.8
C#CNCC=C.CCC(=S)BS | C#CNCCCS/C(BS)=C/C | 24.3 ± 0.8 | -26.8 ± 0.8
FCC1=CCC1.[CH2-][S+](C)C | [CH2-][S+](C)CC1(CF)CCC1 | 31.1 ± 0.8 | -27.6 ± 0.7
O=C(Cl)CC(F)(F)F.Oc1ccccc1 | O=C1C=CC=C[C@@H]1[C@](O)(Cl)CC(F)(F)F | 28.8 ± 1.1 | 10.7 ± 1.1
CC(=O)O.CS(=O)(=O)CC(=O)Cl | CC(=O)OC(O)(Cl)CS(C)(=O)=O | 14.9 ± 0.9 | -5.1 ± 0.8
C=C/C=C/OC.NCCC(=O)Cl | COC/C=C\CC(CN)C(=O)Cl | 54.6 ± 2.2 | -14.1 ± 0.8
O=C(Cl)CO.O=[O+][O-] | O=C(Cl)C(O)OOO | 20.0 ± 2.1 | -47.2 ± 0.6
C=C1CCC1P.CC(CO)NO | C[C@@H](CO)N(O)C[C@H]1CC[C@@H]1P | 78.4 ± 0.9 | -20.4 ± 0.8
CC(=O)CCC(=O)Cl.c1c[nH]cn1 | CC(O)(CCC(=O)Cl)n1ccnc1 | 52.6 ± 1.0 | -9.7 ± 0.9
O=C(Cl)CC1CCC1.c1ccncc1 | O=C(Cl)[C@@H](C1CCC1)[C@@H]1C=CCN=C1 | 67.2 ± 1.0 | 11.6 ± 1.0
Cl.O=C(Cl)CB(O)O | O=C(Cl)C[B-](O)([OH2+])Cl | 27.8 ± 0.6 | 3.3 ± 0.6
C1=CCC=C1.CCCC(=O)Cl | O=C(Cl)CCCC1C=CCC1 | 56.3 ± 0.8 | -18.2 ± 0.8
CC(=O)Cl.c1ccoc1 | C=C(Cl)OC1CC=CO1 | 49.3 ± 0.6 | 17.8 ± 0.6
NO.O=C(Cl)CCCl | NOC(O)(Cl)CCCl | 38.7 ± 0.6 | -7.7 ± 0.6
C=CN(C)C.COCCC(=O)Cl | COC/C=C(\Cl)OCCN(C)C | 53.9 ± 0.8 | 10.3 ± 0.8
CC(=O)Cl.CC(=O)O | C=C(O)OC(C)(O)Cl | 42.6 ± 0.6 | 24.2 ± 0.6
O=C(Cl)C[SiH3].c1ccncc1 | O=C(Cl)C[SiH2]C1C=CCN=C1 | 42.2 ± 0.8 | 2.6 ± 0.8
O.O=C(Cl)Cc1ccco1 | O=C(Cl)CC1=CCC(O)O1 | 61.3 ± 0.7 | -3.4 ± 0.7
C=CC(=C)C.O=C(Cl)COC(F)(F)F | C/C=C(/C)CC(OC(F)(F)F)C(=O)Cl | 46.4 ± 1.0 | -24.7 ± 1.0
C1=CCC=C1.O=C(Cl)Cc1ccco1 | O=C(Cl)CC1=CC[C@@H]([C@H]2C=C=CC2)O1 | 102.4 ± 1.0 | 56.8 ± 2.2
CBC.O=C(Cl)CCl | CB(C)OC(Cl)CCl | 8.6 ± 0.6 | -49.9 ± 0.6
BC.CC(=O)CCC(=O)Cl | CBOC(Cl)CCC(C)=O | 5.5 ± 0.7 | -47.3 ± 0.7
CCO.N#CCCC(=O)Cl | CCOC(O)(Cl)CCC#N | 36.3 ± 0.7 | -8.2 ± 0.7
C=C/C=C/OC.CCCC(=O)Cl | C=CC(COC)O/C(Cl)=C\CC | 50.2 ± 0.8 | 13.8 ± 0.8